Computed reactions, easiest found (gas phase, electronic energies; reactants and products apart; closed-shell steps only)

OCNP1CC1

| product | barrier (eV) | reaction energy (eV) | kind |
|---|---|---|---|
| C=O.NP1CC1 | 1.85 ± 0.02 | 0.70 ± 0.02 | loss of formaldehyde |
| C=NP1CC1.O | 2.47 ± 0.02 | 0.51 ± 0.02 | loss of water |
| C1=PC1.NCO | 2.58 ± 0.02 | 1.72 ± 0.02 |  |
| C/C=P/NCO | 2.81 ± 0.02 | -0.13 ± 0.02 |  |
| O=CNP1CC1.[H][H] | 3.47 ± 0.02 | 0.41 ± 0.02 | loss of hydrogen |

CC(CCCCO)NS

| product | barrier (eV) | reaction energy (eV) | kind |
|---|---|---|---|
| C=CCCC(C)NS.O | 3.11 ± 0.03 | 0.50 ± 0.03 | loss of water |
| C.OCCCC/C=N/S | 3.79 ± 0.09 | 0.55 ± 0.03 | loss of methane |
| C=O.CCCC(C)NS | 3.96 ± 0.03 | 0.76 ± 0.03 | loss of formaldehyde |

C/C(C=S)=N/S.N/C=C(\F)NO

| product | barrier (eV) | reaction energy (eV) | kind |
|---|---|---|---|
| C/C(CSC(N)/C(F)=N\O)=N/S | 0.40 ± 0.04 | -1.40 ± 0.04 | addition |
| CC(=C=S)N(S)C(F)(CN)NO | 2.12 ± 0.04 | -0.39 ± 0.04 | addition |